Computed reactions and barriers (gas phase, electronic energies; reactants and products apart; closed-shell steps only; from a machine-learned potential)

CC(C)[C@@H]1C(=[O:2])[NH:1]C(=O)[C@@H]1C(F)F>>CC(C)[C@@H]1C([OH:2])=[N:1]C(=O)[C@@H]1C(F)F
broken N1-H3; formed O2-H3
barrier 234 ± 4 kJ/mol; energy change 68 ± 4 kJ/mol

CC(C)[C@@H]1C(=O)[NH:2][C:1](=O)[C@@H:3]1C(F)F>>CC(C)C(C(=O)[N:2]=[C:1]=O)[CH2:3]C(F)F
broken C1-C3, N2-H4; formed C3-H4
barrier 465 ± 4 kJ/mol; energy change 65 ± 4 kJ/mol

---

CN(C)[C@@H]1C(=[O:1])[NH:2]C(=O)[C@@H]1Cl>>CN(C)[C@@H]1C([OH:1])=[N:2]C(=O)[C@@H]1Cl
broken N2-H3; formed O1-H3
barrier 229 ± 3 kJ/mol; energy change 66 ± 3 kJ/mol

CN(C)[C@@H]1C(=O)[NH:1][C:2](=O)[C@@H:3]1Cl>>CN(C)C(C(=O)[N:1]=[C:2]=O)[CH2:3]Cl
broken N1-H4, C2-C3; formed C3-H4
barrier 462 ± 3 kJ/mol; energy change 67 ± 3 kJ/mol

---

O=C1[C@@H](F)[C@H](Br)C(=[O:2])[NH:1]1>>O=C1[C@@H](F)[C@H](Br)C([OH:2])=[N:1]1
broken N1-H3; formed O2-H3
barrier 231 ± 3 kJ/mol; energy change 66 ± 3 kJ/mol

O=C1NC(=O)[C@@H:2]([F:3])[C@@H:1]1Br>>O=C1NC(=O)[CH:2]=[C:1]1Br.[FH:3]
broken C1-H4, C2-F3; formed F3-H4
barrier 267 ± 3 kJ/mol; energy change 30 ± 3 kJ/mol

O=C1NC(=[O:1])[C@@H:2](Br)[C@@H]1F>>O=C1NC([OH:1])=[C:2](Br)C1F
broken C2-H3; formed O1-H3
barrier 326 ± 3 kJ/mol; energy change 84 ± 3 kJ/mol

O=[C:3]1[C@@H](Br)[C@H](F)C(=[O:1])[NH:2]1>>O=[C:3]1[C@@H](Br)[C@H](F)C(=[NH:2])[O:1]1
broken N2-C3; formed O1-C3
barrier 354 ± 3 kJ/mol; energy change 73 ± 3 kJ/mol

O=C1NC(=[O:1])[C@@H:2](F)[C@@H]1Br>>O=C1NC([OH:1])=[C:2](F)C1Br
broken C2-H3; formed O1-H3
barrier 354 ± 3 kJ/mol; energy change 102 ± 3 kJ/mol

---

CC[S:1][C:2](CC)(NC)[N:3]=O>>CC[S:1][N:3]([O-])/[C:2](CC)=[NH+]/C
broken S1-C2; formed S1-N3
barrier 121 ± 3 kJ/mol; energy change -22 ± 3 kJ/mol

CCS[C:1](CC)([N:2]=O)[NH:3]C>>CCS/[C:1](CC)=[N:3]/C.O=[NH:2]
broken C1-N2, N3-H4; formed N2-H4
barrier 181 ± 9 kJ/mol; energy change 79 ± 3 kJ/mol

CCS[C:1](N=O)([CH2:2][CH3:3])[NH:4]C>>CCS/[C:1](=N\[O-])[NH2+:4]C.[CH2:2]=[CH2:3]
broken C1-C2, C3-H5; formed N4-H5
barrier 246 ± 3 kJ/mol; energy change 195 ± 3 kJ/mol

CCSC([CH2:1]C)([N:2]=[O:3])[NH:4]C>>CCS[C@]1([NH:4]C)[C@H:1](C)[N:2]1[OH:3]
broken C1-H5, N4-H6; formed C1-N2, O3-H6, N4-H5
barrier 297 ± 3 kJ/mol; energy change 29 ± 3 kJ/mol

---

O=C1C([CH3:2])=C(C#[CH:1])CC1O>>O=C1C(=[CH2:2])C(=C=[CH2:1])CC1O
broken C2-H3; formed C1-H3
barrier 220 ± 2 kJ/mol; energy change 30 ± 2 kJ/mol

C#C[C:1]1=[C:2](C)C(=O)C([OH:3])C1>>C#C[C@H:1]1C[C@H]2C(=O)[C@:2]1(C)[O:3]2
broken O3-H4; formed C1-H4, C2-O3
barrier 354 ± 2 kJ/mol; energy change 128 ± 2 kJ/mol

C#CC1=C(C)C(=[O:1])C(O)[CH2:2]1>>C#CC1=[CH:2]C(O)C([OH:1])=C1C
broken C2-H3; formed O1-H3
barrier 410 ± 2 kJ/mol; energy change 73 ± 2 kJ/mol

---

C/C(N=[O:3])=[CH:2]/N.CC/C=N/C[NH2:1]>>CC/C=N/C[NH:1][CH:2](N)/C(C)=N/[OH:3]
broken N1-H4; formed N1-C2, H4-O3
barrier 222 ± 4 kJ/mol; energy change -95 ± 4 kJ/mol

---

CC[C:1]1(C=O)C=C[NH:2]1>>CC/[C:1](C=O)=C/C=[NH:2]
broken C1-N2
barrier 129 ± 2 kJ/mol; energy change -75 ± 2 kJ/mol

CC[C:1]1(C=O)C=C[NH:2]1>>CC/[C:1](C=O)=C\C=[NH:2]
broken C1-N2
barrier 139 ± 2 kJ/mol; energy change -84 ± 2 kJ/mol

CCC1([CH:1]=[O:2])[CH:3]=C[NH:4]1>>CC[C@]12[C@@H:1]([OH:2])[C@H:3]1C=[N:4]2
broken N4-H5; formed C1-C3, O2-H5
barrier 173 ± 2 kJ/mol; energy change 88 ± 2 kJ/mol

CCC1([CH:1]=[O:2])[CH:3]=C[NH:4]1>>CC[C@]12[CH2:1][O:2][C@H:3]1C=[N:4]2
broken N4-H5; formed C1-H5, O2-C3
barrier 317 ± 9 kJ/mol; energy change 69 ± 2 kJ/mol

---

CC(/C=C(/C)[CH:2](C)O)=[C:1]=O>>C/C(=C/C(C)=[C:2](\C)O)[CH:1]=O
broken C2-H3; formed C1-H3
barrier 103 ± 2 kJ/mol; energy change -37 ± 2 kJ/mol

CC(/C=[C:2](/C)C(C)O)=[C:1]=O>>CC1=C[C@@:2](C)([C@@H](C)O)[C:1]1=O
formed C1-C2
barrier 116 ± 2 kJ/mol; energy change -15 ± 2 kJ/mol

CC(/C=[C:2](/C)C(C)[OH:3])=[C:1]=O>>CC1=C[C@H:2](C)[C@@H](C)[O:3][C:1]1=O
broken O3-H4; formed C1-O3, C2-H4
barrier 147 ± 2 kJ/mol; energy change -149 ± 2 kJ/mol

CC(/C=C(/C)[CH:2](O)[CH3:3])=[C:1]=O>>C/C(=C/C(C)=[CH:2]/O)[C:1](=O)[CH3:3]
broken C2-C3; formed C1-C3
barrier 225 ± 2 kJ/mol; energy change -32 ± 2 kJ/mol

C/C(=C/[C:1](C)=[C:2]=O)C(O)[CH3:3]>>CC1=C[C@H:1](C)[C:2](=O)[CH2:3][C@H]1O
broken C3-H4; formed C1-H4, C2-C3
barrier 248 ± 2 kJ/mol; energy change -100 ± 2 kJ/mol

---

C=CC(Br)=[C:3]=[S:4].N=C(O)[C:1]#[N+][S-:2]>>C=C/C(Br)=[C:3]1\[S:2]N=[C:1](C(=N)O)[S:4]1
formed C1-S4, S2-C3
barrier 12 ± 4 kJ/mol; energy change -269 ± 4 kJ/mol

---

O=C1[C@H](c2ccncc2)[C@@H](Cl)C(=[O:2])[NH:1]1>>O=C1[C@H](c2ccncc2)[C@@H](Cl)C([OH:2])=[N:1]1
broken N1-H3; formed O2-H3
barrier 231 ± 4 kJ/mol; energy change 65 ± 4 kJ/mol

O=C1[C@@H](Cl)[C@H:3](c2ccncc2)[C:1](=O)[NH:2]1>>O=C(C(Cl)[CH2:3]c1ccncc1)[N:2]=[C:1]=O
broken C1-C3, N2-H4; formed C3-H4
barrier 456 ± 4 kJ/mol; energy change 64 ± 4 kJ/mol

O=C1[C@@H](c2ccncc2)[C@H:3](Cl)[C:2](=O)[NH:1]1>>O=C(C(c1ccncc1)[CH2:3]Cl)[N:1]=[C:2]=O
broken N1-H4, C2-C3; formed C3-H4
barrier 465 ± 4 kJ/mol; energy change 59 ± 4 kJ/mol

---

O=C1N[C:2](=[O:1])[C@@H:3]([SH:4])[C@@H]1c1ccncc1>>O=C(N[C:2][OH:1])C(c1ccncc1)[CH:3]=[S:4]
broken C2-C3, S4-H5; formed O1-H5
barrier 294 ± 4 kJ/mol; energy change 281 ± 4 kJ/mol

O=C1NC(=O)[C@@H:2]([SH:3])[C@@H:1]1c1ccncc1>>O=C(NC(=O)[CH:2]=[S:3])[CH2:1]c1ccncc1
broken C1-C2, S3-H4; formed C1-H4
barrier 352 ± 4 kJ/mol; energy change 105 ± 4 kJ/mol

O=C1NC(=O)[C@@H]([SH:3])[C@@H]1c1ccn[cH:1][cH:2]1>>O=C1NC(=O)[C@@H]2[C@@H]1C1=CC=N[CH2:1][C@H:2]1[S:3]2
broken S3-H4; formed C1-H4, C2-S3
barrier 358 ± 9 kJ/mol; energy change 115 ± 4 kJ/mol

---

O=[C:1](C#[C:3]/N=C\F)[F:2]>>O=[C:1]=C=[C:3](/N=C\F)[F:2]
broken C1-F2; formed F2-C3
barrier 218 ± 2 kJ/mol; energy change 23 ± 2 kJ/mol